Lowest calculated barriers found (electronic energies, gas phase; products apart; closed-shell steps only)

**C=CC(F)/C(=C\C)OC**
* C=C[C@@]1(OC)[C@@H](C)[C@@H]1F, activation energy 186 ± 3 kJ/mol; ΔE +50 ± 3 kJ/mol
* CO[C@]12[C@H](C)C[C@H]1[C@H]2F, activation energy 216 ± 3 kJ/mol; ΔE +51 ± 3 kJ/mol
* COC1=CC[C@@H](C)[C@H]1F, activation energy 395 ± 3 kJ/mol; ΔE -92 ± 3 kJ/mol
**C[C@@H]1C[C@@](C)(N)CCN1CO**
* C=O.C[C@@H]1C[C@@](C)(N)CCN1, activation energy 184 ± 3 kJ/mol; ΔE +78 ± 3 kJ/mol  (loss of formaldehyde)
* C=C1CCN(CO)C(C)C1.N, activation energy 343 ± 3 kJ/mol; ΔE +76 ± 3 kJ/mol  (loss of ammonia)
* CCN(CO)C(C)CC(C)=N, activation energy 437 ± 3 kJ/mol; ΔE +74 ± 3 kJ/mol
**CO[C@@H]1C[C@H]1CN**
* COC/C=C/CN, activation energy 292 ± 2 kJ/mol; ΔE -22 ± 2 kJ/mol
* CO/C=C/CCN, activation energy 304 ± 9 kJ/mol; ΔE -35 ± 2 kJ/mol
* COC1C[C-]1C[NH3+], activation energy 305 ± 2 kJ/mol; ΔE +290 ± 2 kJ/mol  ([1,3] hydrogen shift)
* COC(C)/C=C/N, activation energy 330 ± 9 kJ/mol; ΔE -60 ± 2 kJ/mol
* COC(C)/C=C\N, activation energy 332 ± 9 kJ/mol; ΔE -58 ± 2 kJ/mol
* CO.NCC1C=C1, activation energy 348 ± 2 kJ/mol; ΔE +178 ± 2 kJ/mol  (loss of methanol)
* CO.NCC1=CC1, activation energy 349 ± 2 kJ/mol; ΔE +167 ± 2 kJ/mol  (loss of methanol)
* C=N.COC1CC1, activation energy 433 ± 2 kJ/mol; ΔE +97 ± 2 kJ/mol
**C=C1OCOC1CC**
* C=O.CCC1CC1=O, activation energy 252 ± 1 kJ/mol; ΔE +165 ± 2 kJ/mol  (loss of formaldehyde)
* C=C.CC1=COCO1, activation energy 268 ± 1 kJ/mol; ΔE +126 ± 1 kJ/mol  (loss of ethylene)
* C=C(/C=C/C)OCO, activation energy 300 ± 1 kJ/mol; ΔE +32 ± 1 kJ/mol
* CC/C=C(\C)OC=O, activation energy 316 ± 8 kJ/mol; ΔE -52 ± 2 kJ/mol
* C#CC(CC)OCO, activation energy 369 ± 1 kJ/mol; ΔE +112 ± 1 kJ/mol
* C=C(OC)C(=O)CC, activation energy 393 ± 9 kJ/mol; ΔE -2 ± 1 kJ/mol
* C1C[C@@H]2OCO[C@@H]2C1, activation energy 400 ± 8 kJ/mol; ΔE -59 ± 1 kJ/mol
**CO[C@@H](Br)[C@H](C)C(C)C**
* Br.CO/C=C(/C)C(C)C, activation energy 150 ± 3 kJ/mol; ΔE +93 ± 3 kJ/mol  (loss of hydrogen bromide)
* COC(C)(CBr)C(C)C, activation energy 447 ± 3 kJ/mol; ΔE +15 ± 3 kJ/mol
**C=C1NCC1=S**
* C=C1N[C@@H]2S[C@H]12, activation energy 210 ± 2 kJ/mol; ΔE +24 ± 2 kJ/mol
* C=C1[C]SCN1, activation energy 219 ± 9 kJ/mol; ΔE +83 ± 2 kJ/mol  ([1,2] shift of a group)
* C1SC2=C1NC2, activation energy 262 ± 9 kJ/mol; ΔE +165 ± 2 kJ/mol  (ring closure (ring of 4))
* C=C1N2CC12S, activation energy 286 ± 2 kJ/mol; ΔE +134 ± 2 kJ/mol
* C=NC(C)=C=S, activation energy 298 ± 2 kJ/mol; ΔE +6 ± 2 kJ/mol
* C#CC(=S)CN, activation energy 344 ± 2 kJ/mol; ΔE +42 ± 2 kJ/mol
**CC(C=N)O[C]C1=CC1**
* C/C=C/NC(=O)C1=CC1, activation energy 65 ± 3 kJ/mol; ΔE -307 ± 3 kJ/mol  ([2,3] sigmatropic shift)
* C[C@@H]1O[C]C2(C=C2)[C@H]1N, activation energy 114 ± 3 kJ/mol; ΔE -82 ± 3 kJ/mol
* CC1[CH-][NH+]=C(C2=CC2)O1, activation energy 139 ± 3 kJ/mol; ΔE -122 ± 3 kJ/mol  (ring closure (ring of 5))
* CC(C=N)OC1C2=C1C2, activation energy 297 ± 3 kJ/mol; ΔE -5 ± 3 kJ/mol
**CCC#CC(Cl)NC**
* CCC#C/C=N\C.Cl, activation energy 76 ± 2 kJ/mol; ΔE +54 ± 2 kJ/mol  (loss of hydrogen chloride)
* CCC#C/C=N/C.Cl, activation energy 92 ± 2 kJ/mol; ΔE +54 ± 2 kJ/mol  (loss of hydrogen chloride)
* CCC1=[C-]C(Cl)[NH+]1C, activation energy 251 ± 2 kJ/mol; ΔE +234 ± 2 kJ/mol  (ring closure (ring of 4))
* CCC1CNC=C1Cl, activation energy 278 ± 2 kJ/mol; ΔE -116 ± 2 kJ/mol
**c1coc(C2CCN2)c1**
* C=C.N=Cc1ccco1, activation energy 218 ± 9 kJ/mol; ΔE +41 ± 3 kJ/mol  (retro-[2+2] cycloaddition)
* C1=NCC1.c1ccoc1, activation energy 374 ± 3 kJ/mol; ΔE +98 ± 3 kJ/mol
**CP(C)C1CCN1**
* C1=NCC1.CPC, activation energy 260 ± 2 kJ/mol; ΔE +98 ± 2 kJ/mol
**C#C[C@@H](C)N1C[C@@H](C)[C@@H]1F**
* C#CC(C)N1C=C(C)C1.F, activation energy 193 ± 3 kJ/mol; ΔE +101 ± 3 kJ/mol  (loss of hydrogen fluoride)
* C=C=CC.CC1CN=C1F, activation energy 209 ± 3 kJ/mol; ΔE +64 ± 3 kJ/mol
* C#CC(C)/N=C\F.C=CC, activation energy 282 ± 9 kJ/mol; ΔE +70 ± 3 kJ/mol  (retro-[2+2] cycloaddition)
* CC=C=CC(C)C/N=C/F, activation energy 356 ± 3 kJ/mol; ΔE -49 ± 3 kJ/mol
**c1ccc(OC2CCN2)cc1**
* C1=NCC1.O=C1C=CC=CC1, activation energy 191 ± 3 kJ/mol; ΔE +149 ± 3 kJ/mol
* C1=NCC1.Oc1ccccc1, activation energy 196 ± 3 kJ/mol; ΔE +70 ± 3 kJ/mol
* C=C.N=COc1ccccc1, activation energy 267 ± 9 kJ/mol; ΔE +40 ± 3 kJ/mol  (retro-[2+2] cycloaddition)
* C=COc1ccccc1.C=N, activation energy 278 ± 9 kJ/mol; ΔE +81 ± 3 kJ/mol  (retro-[2+2] cycloaddition)